Isomers, calculated energies in kcal/mol (electronic energies, gas phase; best shapes found; from a machine-learned potential, ±0.5 kcal/mol)

isomer,energy
CC(C)=C1SC1C,0.0
C[C@@H]1C[C@@]12S[C@@H]2C,9.6
C/C=C1\CC1(C)S,16.3
CC1=C(C(C)S)C1,28.6